Calculated reactions (gas phase, electronic energies; products apart; closed-shell steps only; from a machine-learned potential)

C[Si](C)(C)/C=C/OCS(=O)([CH3:1])=[O:2] → C[Si](C)(C)/C=C/OCS(=O)(=[CH2:1])[OH:2] ([1,3] hydrogen shift): broken C1–H3; formed O2–H3; barrier 66.2 ± 0.8 kcal/mol, reaction energy 48.4 ± 0.8 kcal/mol

C[Si](C)(C)/C=C/O[CH2:1]S(C)(=O)=[O:2] → C[Si](C)(C)/C=C/O[CH:1]=S(C)(=O)[OH:2] ([1,3] hydrogen shift): broken C1–H3; formed O2–H3; barrier 69.8 ± 0.8 kcal/mol, reaction energy 49.0 ± 0.8 kcal/mol

N/[CH:1]=C\[O:2][CH2:3][SH:4] → N[CH2:1]C=[O:2].[CH2:3]=[S:4] (fragmentation): broken O2–C3, S4–H5; formed C1–H5; barrier 38.1 ± 0.4 kcal/mol, reaction energy 13.2 ± 0.4 kcal/mol

N/C=C\[O:1][CH2:2][SH:3] → N/C=C\[OH:1].[CH2:2]=[S:3] (fragmentation): broken O1–C2, S3–H4; formed O1–H4; barrier 42.7 ± 0.4 kcal/mol, reaction energy 17.5 ± 0.4 kcal/mol

CS/[CH:1]=[CH:2]/[O:3]CCl → CS[C:1]#[CH:2].ClC[OH:3] (fragmentation): broken C1–H4, C2–O3; formed O3–H4; barrier 78.3 ± 0.5 kcal/mol, reaction energy 29.6 ± 0.5 kcal/mol

C[C:3](CO[CH:2]=[CH2:1])=[O:4] → C[C@:3]12CO[C@H:2]([CH2:1]1)[O:4]2 (rearrangement): formed C1–C3, C2–O4; barrier 49.8 ± 0.3 kcal/mol, reaction energy 10.5 ± 0.3 kcal/mol

CC([CH2:3][O:2]C=[CH2:1])=[O:4] → CC(=[CH2:3])[O:4][CH2:1]C=[O:2] ([3,3] sigmatropic shift): broken O2–C3; formed C1–O4; barrier 51.3 ± 0.3 kcal/mol, reaction energy 2.8 ± 0.3 kcal/mol

C=CO[CH2:1]C(C)=[O:2] → C=CO/[CH:1]=C(\C)[OH:2] ([1,3] hydrogen shift): broken C1–H3; formed O2–H3; barrier 69.0 ± 0.3 kcal/mol, reaction energy 11.8 ± 0.3 kcal/mol

C(O[CH:2]=[CH2:1])C([CH3:3])=[O:4] → C1O[CH2:2][CH2:1][O:4]C1=[CH2:3] (rearrangement): broken C3–H5; formed C1–O4, C2–H5; barrier 69.1 ± 0.3 kcal/mol, reaction energy 6.3 ± 0.3 kcal/mol

C=COCC([CH3:1])=[O:2] → C=COCC(=[CH2:1])[OH:2] ([1,3] hydrogen shift): broken C1–H3; formed O2–H3; barrier 69.9 ± 0.3 kcal/mol, reaction energy 10.9 ± 0.3 kcal/mol